Calculated start, saddle point and product (electronic energies, gas phase; machine-learned potential, ±0.7 kcal/mol)

CNN(C)C(N)(S)CO → CNN(C)C([NH3+])([S-])CO ([1,3] hydrogen shift)

Reactant (Å):
C -0.33 2.09 -1.18
N 0.74 1.37 -0.48
N 0.35 0.51 0.58
C -0.69 1.04 1.46
C 0.16 -0.85 0.16
N 0.19 -1.67 1.35
S -1.48 -1.22 -0.69
C 1.22 -1.25 -0.88
O 1.25 -2.65 -1.06
H 0.15 2.71 -1.93
H -0.99 1.39 -1.67
H -0.93 2.74 -0.53
H 1.39 2.03 -0.09
H -1.65 1.16 0.95
H -0.81 0.36 2.29
H -0.36 2.01 1.84
H 1.05 -1.45 1.84
H 0.24 -2.64 1.06
H -2.13 -1.54 0.43
H 2.20 -0.95 -0.50
H 1.05 -0.72 -1.82
H 0.40 -2.90 -1.45

Transition state (Å), 26.5 kcal/mol above it:
C -0.15 2.05 -1.25
N 0.85 1.36 -0.43
N 0.35 0.52 0.60
C -0.72 1.12 1.39
C 0.05 -0.79 0.08
N 0.00 -1.74 1.25
S -1.66 -1.17 -0.54
C 1.12 -1.26 -0.92
O 1.00 -2.66 -1.11
H 0.39 2.61 -2.02
H -0.78 1.32 -1.73
H -0.78 2.75 -0.69
H 1.46 2.03 0.03
H -1.63 1.30 0.82
H -0.98 0.45 2.21
H -0.35 2.05 1.81
H 0.43 -1.35 2.08
H 0.48 -2.60 0.96
H -1.25 -1.84 0.92
H 2.11 -1.07 -0.51
H 1.01 -0.71 -1.85
H 0.10 -2.80 -1.42

Product (Å), at 12.4 kcal/mol:
C -0.10 2.09 -1.23
N 0.84 1.37 -0.37
N 0.24 0.51 0.61
C -0.89 1.10 1.31
C -0.04 -0.79 0.02
N 0.10 -1.77 1.22
S -1.64 -1.16 -0.68
C 1.09 -1.24 -0.91
O 0.97 -2.64 -1.13
H 0.50 2.63 -1.97
H -0.73 1.37 -1.74
H -0.73 2.81 -0.71
H 1.42 2.01 0.15
H -1.76 1.25 0.67
H -1.19 0.45 2.13
H -0.56 2.05 1.74
H 0.81 -1.45 1.88
H 0.36 -2.66 0.79
H -0.82 -1.86 1.64
H 2.07 -1.07 -0.45
H 1.03 -0.68 -1.84
H 0.06 -2.74 -1.46

Bond lengths, start to saddle to product (Å; atoms in order): S7-H19 1.34, 1.66, 2.57; N6-H19 2.51, 1.30, 1.02


CBC(C)C(=S)C(C)C → CB/C(C)=C(\S)C(C)C ([1,3] hydrogen shift)

Reactant (Å):
C -0.28 2.59 -0.75
B -0.75 1.76 0.48
C -1.30 0.28 0.43
C -1.39 -0.39 1.81
C -0.65 -0.56 -0.63
S -1.25 -0.63 -2.14
C 0.63 -1.26 -0.22
C 1.68 -0.21 0.15
C 1.18 -2.23 -1.25
H -0.99 3.41 -0.88
H 0.67 3.08 -0.53
H -0.20 2.05 -1.69
H -0.79 2.30 1.55
H -2.32 0.48 0.07
H -0.41 -0.47 2.29
H -2.02 0.21 2.46
H -1.81 -1.39 1.75
H 0.39 -1.83 0.69
H 2.59 -0.71 0.49
H 1.35 0.44 0.96
H 1.92 0.40 -0.71
H 1.49 -1.70 -2.15
H 0.43 -2.97 -1.54
H 2.05 -2.75 -0.84

Transition state (Å), 39.6 kcal/mol above it:
C -0.63 2.66 -1.01
B -1.10 1.88 0.28
C -0.97 0.39 0.59
C -1.15 -0.08 2.02
C -0.44 -0.51 -0.38
S -1.30 -0.42 -1.82
C 0.71 -1.45 -0.14
C 1.89 -0.70 0.49
C 1.15 -2.19 -1.39
H -1.48 3.15 -1.49
H 0.04 3.47 -0.70
H -0.12 2.06 -1.76
H -1.55 2.53 1.18
H -1.94 0.55 -0.64
H -0.19 -0.21 2.53
H -1.72 0.65 2.58
H -1.67 -1.04 2.07
H 0.33 -2.17 0.59
H 2.70 -1.40 0.70
H 1.61 -0.21 1.42
H 2.26 0.06 -0.20
H 1.53 -1.48 -2.13
H 0.33 -2.74 -1.85
H 1.95 -2.88 -1.15

Product (Å), at 3.5 kcal/mol:
C -1.33 2.98 -0.55
B -1.48 1.83 0.50
C -0.66 0.53 0.64
C -0.49 0.03 2.07
C -0.10 -0.20 -0.36
S -0.24 0.13 -2.09
C 0.76 -1.43 -0.11
C 2.24 -1.02 -0.11
C 0.52 -2.58 -1.08
H -2.19 2.96 -1.23
H -1.40 3.95 -0.04
H -0.42 2.97 -1.15
H -2.30 2.01 1.36
H -1.06 1.18 -2.01
H 0.56 -0.06 2.35
H -0.94 0.74 2.77
H -0.96 -0.94 2.23
H 0.51 -1.78 0.89
H 2.87 -1.88 0.12
H 2.43 -0.24 0.63
H 2.52 -0.64 -1.09
H 0.84 -2.33 -2.09
H -0.54 -2.85 -1.12
H 1.08 -3.45 -0.75

Bond lengths, start to saddle to product (Å; atoms in order): C3-H14 1.10, 1.58, 2.76; S6-H14 2.70, 1.65, 1.33


C=C[C@@H]1OC(=N)[C@@H](CF)O1 → O=C1NCC=COC1CF ([3,3] sigmatropic shift)

Reactant (Å):
C 0.97 -0.86 -2.33
C 0.75 0.41 -1.99
C -0.35 0.84 -1.07
O 0.20 1.68 -0.05
C 0.34 0.93 1.08
N 0.85 1.30 2.17
C -0.25 -0.43 0.79
C -1.22 -0.95 1.84
F -0.52 -1.58 2.84
O -0.98 -0.22 -0.41
H 1.77 -1.13 -3.00
H 0.34 -1.65 -1.95
H 1.37 1.21 -2.38
H -1.11 1.42 -1.59
H 1.17 2.26 2.11
H 0.55 -1.17 0.65
H -1.80 -0.14 2.27
H -1.88 -1.68 1.37

Transition state (Å), 40.5 kcal/mol above it:
C 1.59 -0.30 -1.37
C 0.64 0.59 -1.81
C -0.67 0.54 -1.32
O -0.12 1.61 0.44
C 0.43 0.52 0.81
N 1.71 0.26 0.88
C -0.51 -0.66 0.71
C -1.66 -0.63 1.69
F -1.17 -0.95 2.95
O -1.15 -0.48 -0.60
H 2.63 -0.17 -1.64
H 1.31 -1.27 -0.99
H 0.91 1.47 -2.37
H -1.44 1.20 -1.71
H 2.21 1.15 0.78
H 0.02 -1.61 0.74
H -2.10 0.36 1.72
H -2.41 -1.37 1.41

Product (Å), at -12.8 kcal/mol:
C 1.76 -0.09 -0.77
C 0.72 -0.05 -1.87
C -0.60 0.08 -1.74
O 0.05 1.58 1.93
C 0.30 0.78 1.05
N 1.47 0.78 0.35
C -0.70 -0.29 0.60
C -1.79 -0.47 1.62
F -1.27 -1.18 2.69
O -1.34 0.13 -0.60
H 2.70 0.25 -1.19
H 1.92 -1.11 -0.42
H 1.08 -0.10 -2.88
H -1.24 0.17 -2.60
H 2.08 1.55 0.55
H -0.20 -1.25 0.44
H -2.15 0.49 1.98
H -2.60 -1.05 1.19

Changing bonds at start, saddle and product (Å; atoms numbered as listed): C3-O4 1.43, 2.13, 4.01; C1-N6 4.99, 2.32, 1.45